Calculated reactions (electronic energies, gas phase; relative to separate molecules; closed-shell steps only; from a machine-learned potential)

{"reactant": "C=C/C=C/OC.FCCS", "reactions_kcal_mol": [{"product": "COC/C=C/CSCCF", "barrier": 54.6, "error": 0.8, "type": "addition"}, {"product": "C/C=C\\[C@@H](OC)[C@H](F)CS", "barrier": 55.8, "error": 2.1, "type": "addition"}, {"product": "C=C[C@@H](COC)[C@@H](S)CF", "barrier": 59.1, "error": 2.1, "type": "addition"}, {"product": "C=CC[C@@H](OC)[C@H](F)CS", "barrier": 90.9, "error": 0.8, "type": "addition"}]}

{"reactant": "C=C/C=C\\OC.FC(F)CS", "reactions_kcal_mol": [{"product": "C=C[C@@H](COC)[C@H](S)C(F)F", "barrier": 56.7, "error": 2.1, "type": "addition"}, {"product": "C=C[C@@H](COC)[C@@H](S)C(F)F", "barrier": 59.4, "error": 2.1, "type": "addition"}]}